Isomers by computed energy, kcal/mol (electronic energies, gas phase; best shapes found)

isomer,energy
CC1=CCC(=O)C(O)[Si](C)(C)C1,0.0
C/C=C1\CC(=O)C([Si](C)(C)C)O1,9.6 ± 0.8
CC#CCC(=O)C(O)[Si](C)(C)C,31.0 ± 0.8
CC#CCC(O)(C=O)[Si](C)(C)C,35.2 ± 0.8
CC#C/C=C(/O)C(O)[Si](C)(C)C,41.5 ± 0.8

isomer,energy
CC(=O)OCC=N,0.0
CC(=O)OC1CN1,15.5 ± 0.5
CC1ONCC1=O,38.9 ± 0.5
CC(=O)C/C=[NH+]\[O-],42.5 ± 0.5
C=C1ONCC1O,49.7 ± 0.5
C[C@@]12ONC[C@@H]1O2,54.0 ± 0.5
CC(=O)C1CNO1,59.2 ± 0.5
C=C1OC1CNO,80.7 ± 0.5

isomer,energy
NC1ON=C(Cl)N=C1Cl,0.0
Cl/C=N/C1(Cl)N=CON1,3.1 ± 0.6
ClC1=N[C@@]2(Cl)NO[C@@H]1N2,12.9 ± 0.6

isomer,energy
C[Si](C)(C)O/C(=C\O)CC(F)F,0.0
C[Si](C)(C)C(O)C(=O)CC(F)F,16.3 ± 0.8
C[Si](C)(C)/C(O)=C(\O)CC(F)F,25.9 ± 0.8
C[Si](C)(C)[C@@H](O)C(=O)[C@H](F)CF,26.6 ± 0.8
C[Si](C)(C)C(O)/C(O)=C/C(F)F,30.3 ± 0.8

isomer,energy
CC/C(C#COC)=C\C=O,0.0
C/C=C(\C#COC)CC=O,1.2 ± 0.4
C=CC(=C=COC)C1CO1,18.2 ± 0.4
C/C=C(\C#COC)C1CO1,23.4 ± 0.4

isomer,energy
COc1ccc(C(O)C(C)=O)cc1,0.0
COc1ccc([C@@H]2O[C@@]2(C)O)cc1,18.0 ± 0.5
COC1=C=CC(C(O)C(C)=O)=CC1,70.1 ± 0.6

isomer,energy
CC(Cl)C(=O)CCCl,0.0
CC/C(=C/Cl)OCCl,24.5 ± 0.6
CO/C(=C\Cl)CCCl,26.5 ± 0.6
COC1(C(Cl)Cl)CC1,36.7 ± 0.6
C=[O+][C-](CCl)CCCl,68.7 ± 0.6

isomer,energy
CC(C)(C)C(=O)CCO,0.0
CC(C)(C)CC(=O)CO,0.2 ± 0.4
CC(C)(C)C(C=O)CO,8.3 ± 0.4
CC(C)(C)C/C(O)=C/O,10.3 ± 0.4
CC(C)(C)/C=C(\O)CO,12.8 ± 0.4

isomer,energy
NC(=O)C(O)C(=O)CC1CC1,0.0
N=C(O)C(O)C(=O)CC1CC1,14.7 ± 0.8
N/C(O)=C(\O)C(=O)CC1CC1,19.2 ± 0.8
N[C@@]1(O)O[C@@H]1C(=O)CC1CC1,34.7 ± 0.8

isomer,energy
CC(=O)C(O)C=O,0.0
CC(=O)/C(O)=C\O,0.8 ± 0.3
C/C(O)=C(\O)C=O,2.5 ± 0.3
C=C(O)C(O)C=O,11.8 ± 0.3
CC(=O)[C@@H]1O[C@@H]1O,15.4 ± 0.3
C=C1O[C@@H](O)[C@@H]1O,25.5 ± 0.3